Lowest calculated barriers found (gas phase, electronic energies; reactants and products apart; closed-shell steps only; from a machine-learned potential)

O=C1C(=S)[C@H]2C=N[C@@H]12

| product | barrier (kcal/mol) | reaction energy (kcal/mol) | kind |
|---|---|---|---|
| O=C=C/N=C\C=C=S | 24.2 ± 0.6 | -11.4 ± 0.6 |  |
| O=C1C(=S)N2C=CC12 | 34.8 ± 0.6 | 3.6 ± 0.6 | [1,3] shift of a group |

C=CC(=C)C1(C)CCO1

| product | barrier (kcal/mol) | reaction energy (kcal/mol) | kind |
|---|---|---|---|
| CC1(C2=CCC2)CCO1 | 44.7 ± 0.4 | 7.8 ± 0.4 | ring closure (ring of 4) |
| C=CC(=C)C(=C)C.C=O | 51.2 ± 2.0 | 11.2 ± 0.4 | retro-[2+2] cycloaddition |

C[C@H](ON)O[C@@H](C)O

| product | barrier (kcal/mol) | reaction energy (kcal/mol) | kind |
|---|---|---|---|
| CC(O)ON.CC=O | 46.3 ± 0.6 | 12.9 ± 0.6 | loss of acetaldehyde |
| C=CO.CC(O)ON | 69.3 ± 0.6 | 22.2 ± 0.6 |  |

FC1NCC=NN1

| product | barrier (kcal/mol) | reaction energy (kcal/mol) | kind |
|---|---|---|---|
| C1=NCC=NN1.F | 28.8 ± 0.5 | 8.2 ± 0.5 | loss of hydrogen fluoride |
| C1=NN=CNC1.F | 31.4 ± 0.5 | 13.5 ± 0.5 | loss of hydrogen fluoride |
| C=CN=N.N=CF | 54.1 ± 0.5 | 35.5 ± 0.5 | retro-[4+2] cycloaddition |
| N/N=C\C/N=C/F | 66.2 ± 0.5 | 16.7 ± 0.5 |  |
| N/N=C\C/N=C\F | 69.1 ± 0.5 | 14.5 ± 0.5 |  |
| N=NCC/N=C\F | 71.2 ± 0.5 | 19.4 ± 0.5 |  |

C/C(Cl)=N\CN.CC1NNN1O

| product | barrier (kcal/mol) | reaction energy (kcal/mol) | kind |
|---|---|---|---|
| C.C=N.CC1N=NN1.N#CCl.O | 97.6 ± 0.9 | 4.4 ± 0.8 |  |

CCCP(C)O

| product | barrier (kcal/mol) | reaction energy (kcal/mol) | kind |
|---|---|---|---|
| CC/C=P\C.O | 66.1 ± 0.4 | 35.1 ± 0.4 | loss of water |
| C=PCCC.O | 66.3 ± 0.4 | 37.5 ± 0.4 | loss of water |
| CCC.CP=O | 70.1 ± 0.4 | 21.4 ± 0.4 |  |
| C.CCCP=O | 70.4 ± 0.4 | 19.6 ± 0.4 | loss of methane |
| C=PO.CCC | 93.2 ± 0.4 | 26.2 ± 0.4 |  |